Calculated relative energies of isomers, eV (gas phase, no zero-point energy; best shapes found)

isomer,energy
C/N=N/C(C)(C)N(C)C,0.00
C=NNC(C)(C)N(C)C,0.00
C=[NH+][N-]C(C)(C)N(C)C,0.74 ± 0.03
C=N[N-]C(C)(C)[NH+](C)C,1.58 ± 0.03

---

isomer,energy
CC(=O)/C(C)=C(\C)C=O,0.00
C=C(C(C)=O)/C(C)=C\O,0.11 ± 0.02
C=C(C=O)/C(C)=C(/C)O,0.20 ± 0.02
C=C(CO)C(=C)C(C)=O,0.49 ± 0.02

---

isomer,energy
CCP1C[C@@H]2CS[C@]2(ON)O1,0.00
C=CCP(CC)OC(=S)ON,0.33 ± 0.03
CCP1C[C@H](C=S)[C@@H](ON)O1,0.33 ± 0.03
C/C=P/C[C@@H]1CS[C@@]1(O)ON,1.30 ± 0.03

---

isomer,energy
CC(=O)C1=CCC(C)=C1Cl,0.00
C#CC(Cl)(C(=C)C)C(C)=O,1.83 ± 0.03
C#C[C@@]1(Cl)C(=C)CO[C@@H]1C,1.99 ± 0.03

---

isomer,energy
C[C@@H]1[C@@H](C#N)[C@]1(C)Cl,0.00
C=C/C(C=N)=C(\C)Cl,0.58 ± 0.02
C=C(Cl)C(C)C#CN,1.44 ± 0.02
C=CC(C)(Cl)C#CN,1.51 ± 0.02
C[C@@H]1C(=C=N)[C@]1(C)Cl,1.54 ± 0.02

---

isomer,energy
Nc1ccc(C(=O)CC=O)cc1,0.00
Nc1ccc(C(=O)C2CO2)cc1,1.09 ± 0.04
N=C1C=CC(C(=O)C2CO2)=CC1,2.32 ± 0.04

---

isomer,energy
COC(=O)CNCCO,0.00
COCCNCC(=O)O,0.03 ± 0.03
COC1(O)CNCCO1,0.16 ± 0.03
C=CNCC(O)(O)OC,0.37 ± 0.03

---

isomer,energy
CCC(O)N1CCCC1=O,0.00
CCC(O)OC1=NCCC1,0.58 ± 0.03
CCCN1C(=O)OC1CC,0.67 ± 0.03

---

isomer,energy
C#CC(C)(C=C=NC)CC#N,0.00
C#C/C(C)=C/C(N=C=C)=N/C,0.70 ± 0.03
C=C=NC=C=C(C)C=C=NC,1.10 ± 0.03
CN=C=CC1(C)C=C=NC=C1,1.27 ± 0.03

---

isomer,energy
C#CC(=O)C(C)NC,0.00
C#CC(O)(C=C)CN,0.24 ± 0.02
C=C=C(O)CNC=C,0.29 ± 0.02
C#C[C@@]1(O)CN[C@@H]1C,0.58 ± 0.02
C=C1O[C@@]12CN[C@@H]2C,0.73 ± 0.02